Calculated reaction energies (gas phase, electronic energies; reactants and products apart; closed-shell steps only; from a machine-learned potential)

From CC1=C(Br)N(P)CC1
→ CC1=CN(PBr)CC1: ΔE -1.19 ± 0.02 eV
→ CC1(/C(Br)=N/P)CC1: ΔE 0.37 ± 0.03 eV  ([1,3] shift of a group)
→ CC1C[CH-][N+](P)=C1Br: ΔE 1.43 ± 0.02 eV  (hydrogen shift)

* * *

From C/C=C\C.O=CO
→ CCC(C)OC=O: ΔE -0.78 ± 0.01 eV  (addition)
→ C=CC(C)C(O)O: ΔE -0.09 ± 0.01 eV  (addition)
→ C=CC(C)OCO: ΔE 0.46 ± 0.01 eV  (addition)
→ C[C@@H]1CCO[C@H]1O: ΔE -0.45 ± 0.01 eV

* * *

From C/C=C/COC
→ C=CCC.C=O: ΔE 0.44 ± 0.01 eV  (loss of formaldehyde)
→ CC/C=C/OC: ΔE -0.15 ± 0.01 eV  ([1,3] hydrogen shift)
→ CO[C@@H]1C[C@H]1C: ΔE 0.28 ± 0.01 eV
→ C=CC=C.CO: ΔE 0.61 ± 0.01 eV  (loss of methanol)
→ CC(C)CC=O: ΔE -0.98 ± 0.01 eV
→ C.C/C=C/C=O: ΔE -0.25 ± 0.01 eV  (loss of methane)

* * *

From C1=CCC=C1.C=C/C=C\Br
→ C=C[C@@H]1[C@H](Br)[C@@H]2C=C[C@H]1C2: ΔE -1.08 ± 0.03 eV  ([4+2] cycloaddition)
→ Br[C@@H]1C=CC[C@@H]2C=CC[C@H]12: ΔE -1.65 ± 0.03 eV  ([4+2] cycloaddition)

* * *

From C=C/C=C/CC#N.C=CC(=C)OC
→ C=C(OC)[C@@H]1CCC=C[C@H]1CC#N: ΔE -1.86 ± 0.04 eV  ([4+2] cycloaddition)
→ C=C[C@@]1(OC)CCC=C[C@H]1CC#N: ΔE -1.47 ± 0.04 eV  ([4+2] cycloaddition)

* * *

From C=C/C=C\C(C)C.CCO
→ C/C=C\C(CCO)C(C)C: ΔE -0.87 ± 0.02 eV  (addition)

* * *

From CCC(N=O)(N=S)SC
→ C=S.CC/C(N=O)=N/S: ΔE 0.37 ± 0.09 eV
→ CC/C(N=O)=N/SSC: ΔE -1.11 ± 0.09 eV  ([1,3] shift of a group)
→ C=C.CS/C(N=O)=N/S: ΔE 0.35 ± 0.09 eV  (loss of ethylene)
→ C=C.CS/C(N=O)=N\S: ΔE 0.40 ± 0.09 eV  (loss of ethylene)

* * *

From C/C=C\[SiH3].Nc1ccccc1
→ C[C@@H]1[C@H]([SiH3])[C@H]2C=C[C@@H]1C(N)=C2: ΔE 0.16 ± 0.03 eV  ([4+2] cycloaddition)
→ C/C=C\[SiH2]N.c1ccccc1: ΔE -0.98 ± 0.03 eV
→ CCC([SiH3])Nc1ccccc1: ΔE -0.61 ± 0.03 eV  (addition)
→ C/C=C(\[SiH3])C1C=CCC=C1N: ΔE 0.41 ± 0.03 eV  (addition)